Isomers, calculated energies in kJ/mol (electronic energies, gas phase; best shapes found)

N/N=C(/N)SC=S  0
N=N[C@]1(N)S[C@@H]1S  51 ± 2
N/C(C=S)=N/NS  56 ± 2
N=NC(N)(S)C=S  61 ± 2
N=NC([NH3+])([S-])C=S  97 ± 2
N=[NH+]C(N)([S-])C=S  117 ± 2

[C-]#[N+]CCCC#CCF  0
FC/C=C1\CCC12C=N2  47 ± 3
FCC#CCCC1=NC1  76 ± 3
N=C1CC1CC#CCF  76 ± 3
FCC1=C=CCC2CN12  95 ± 3
FC/C=C1\CCC2=CN21  150 ± 3

C/C=C(/C)C(C)=O  0
C=C/C(C)=C(/C)O  38 ± 1
C=C(O)/C(C)=C\C  47 ± 1
C=C[C@]1(C)O[C@H]1C  100 ± 1

C/C=C/C(N)(N)C(=S)CN  0
C/C=C/[C@]1(N)N[C@]1(S)CN  48 ± 3
C/C=[C-]/C(N)([NH3+])C(=S)CN  267 ± 3

C=C[C@@H](C)[C@H](C)N(C)C=O  0
C=CC(CC)CO/C=N/C  74 ± 3
C=C[C@H]1COCN(C)[C@H]1C  74 ± 3

CC#CC(=O)/C([N+]#N)=C(/N)[O-]  0
CC1=C=c2ooc(=N)c2=NN1  290 ± 3
CC#Cc1ooc(=N)c1N=N  333 ± 3

CC1=CC=CC(Cl)C1  0
CC1=CCC=C(Cl)C1  1 ± 2
CC1=CCCC(Cl)=C1  4 ± 2
CC1=CC=CC1(C)Cl  14 ± 2
C=C1CC=CC1(C)Cl  30 ± 2
C[C@]12C=CC[C@@]1(Cl)C2  61 ± 2
C=C/C=C(/C)C(=C)Cl  93 ± 2

C=CC(=C=C=C(C)C)CN  0
C=C=C1CN/C1=C/C(C)C  24 ± 3
C=CC1=C=C(C(C)C)NC1  31 ± 3
C=C=C(C#CC(C)C)CN  37 ± 3

C/C=C(\C#N)CCSC  0
C/C=C1/CCSCC1=N  1 ± 3
C=CC1=C(N)CSCC1  4 ± 3
C=C(N)/C(=C\C)CC=S  85 ± 3
C=CC(=C=N)CCSC  116 ± 3

C[SiH](C)C1=NNCO1  0
[C-]#[N+]NCO[SiH](C)C  25 ± 2
C[SiH](C)C1[N-][NH+]=CO1  145 ± 2